Loss of propene: 8 computed examples (gas phase, no zero-point energy; closed-shell steps only; machine-learned potential)

barrier in kcal/mol
C=CC[C@](F)(CF)[C@H](C)F | C/C(F)=C(\F)CF.C=CC | 66.8 ± 0.7
CC(C)NN1CC1C | C=CC.CC1CN1N | 74.5 ± 0.6
CCCOC(C)(Cl)CS | C=CC.CC(O)(Cl)CS | 73.6 ± 0.6
CCCON=C=C=O | C=CC.O=C=CN=O | 49.9 ± 0.6
C=NC(BC)C(C)C | C=CC.CB/C=N/C | 52.9 ± 0.6
CC(C)NN1CC1C | C=CC.CC(C)N=N | 66.5 ± 2.1
CCCC(=C=C=O)CC | C=CC.CCC#CC=O | 57.0 ± 0.4
C#CCC(=C=CC)C(C)C | C#CCC#CCC.C=CC | 60.9 ± 0.4